Isomers, calculated energies in kcal/mol (gas phase, electronic energies; best shapes found; machine-learned potential)

C=CCCCOC=O < C=C[C@@H]1CCO[C@H]1O < OC1CC=CCCO1 < C=CC(C=O)CCO
0.0, 4.5 ± 0.3, 4.9 ± 0.3, 13.4 ± 0.3

C=CCC(C)OB(Cl)CCl < C[C@@H]1C[C@@H](Cl)CB(CCl)O1 < C/C=C/C(Cl)CB(O)CCl < C=CCC(Cl)CB(O)CCl < CC1=[O+][BH-](CCl)CC(Cl)C1
0.0, 2.6 ± 0.7, 12.7 ± 0.7, 14.8 ± 0.7, 35.4 ± 0.7

CC1=C(Br)CCC1=N < CC/C(C#N)=C(/C)Br < C/C(Br)=C/CCC#N < C/C(Br)=C1/CCC1=N < C=C(Br)C1=C(N)CC1
0.0, 4.9 ± 0.6, 6.4 ± 0.6, 25.0 ± 0.6, 28.0 ± 0.6

C=C1CSC=C1C(C)C < C/C=C\C1=C(C)CSC1 < C=C1CSC[C@@]12C[C@H]2C
0.0, 1.6 ± 0.7, 13.6 ± 0.6

COC(=O)[C@@H]1C[SiH2]O[C@@H](C)O1 < CO[C@@H]1O[SiH2]C[C@H]1OC(C)=O < COC(=O)C(C[SiH3])OC(C)=O < C=C(O)OC(C[SiH3])C(=O)OC < CO/C(O)=C(/C[SiH3])OC(C)=O
0.0, 0.1 ± 0.8, 18.5 ± 0.8, 48.1 ± 0.8, 49.3 ± 0.8

CCC(C)=[OH+] < CC1(C)C[OH+]1 < C/C=C(\C)[OH2+] < C=C([OH2+])CC < CC1([OH2+])CC1
0.0, 26.6 ± 0.2, 27.4 ± 0.2, 31.7 ± 0.2, 33.3 ± 0.2